[4+2] cycloaddition, calculated reaction energy and barrier (gas phase, no zero-point energy; relative to separate molecules; from a machine-learned potential, ±0.8 kcal/mol)

(reaction energy, barrier; kcal/mol)
C=C(O)C(=C)O.CP(O)C#CF>>CP(O)C1=C(F)CC(O)=C(O)C1  -74.3  16.3
C/C(Br)=C/CO.C/C=C\C=S>>C[C@@H]1C=CS[C@H](CO)[C@]1(C)Br  -38.8  18.8
C/C=N\C=C=S.OC1=CN=NC1>>C/C=N\[C@@H]1C(=S)[C@]2(O)C=NN1C2  -25.7  22.8
C=C(C#N)OC.NC1OCC1=S>>COC1=C=N[C@@]2(CO[C@H]2N)SC1  14.7  30.9
C=C(C#N)CC.C=NC(C)(O)S>>CCC1=C=NCN(C(C)(O)S)C1  25.8  37.7
C/C=C/CPC.CC(=N)C(=N)O>>CPC[C@@H]1NC(C)=C(O)N[C@H]1C  -9.8  40.0